Easiest reactions found, calculated (gas phase, electronic energies; relative to separate molecules; products apart, ions in contact; machine-learned potential, ±0.7 kcal/mol)

Start: C/N=C(\C=N)C(=O)CBr
1. C=N/C(=C\N)C(=O)CBr; ΔE = -9.1 kcal/mol, Ea = 28.7 kcal/mol
2. C=NC1(C(=O)CBr)CN1; ΔE = +10.8 kcal/mol, Ea = 66.3 kcal/mol
3. C/N=C(C=N)/C(O)=C\Br; ΔE = +8.1 kcal/mol, Ea = 71.2 kcal/mol
4. C=N/C(C=N)=C(/O)CBr; ΔE = -3.1 kcal/mol, Ea = 85.0 kcal/mol

Start: C[C@@](F)(C(=O)Cl)[C@@H](N)F
1. CC(F)(C=N)C(=O)Cl.F; ΔE = +17.9 kcal/mol, Ea = 49.9 kcal/mol
2. C/C(F)=C(\O)Cl.N=CF; ΔE = +40.3 kcal/mol, Ea = 52.1 kcal/mol

Start: C[Si](C)(C)CC(=O)C(N)[O-]
1. C[Si](C)(C)/C=C(\[O-])C(N)O; ΔE = -10.2 kcal/mol, Ea = 17.8 kcal/mol
2. C[Si](C)(C)CC(N)([O-])C=O; ΔE = +2.9 kcal/mol, Ea = 18.0 kcal/mol
3. C[Si](C)(C)C[C-]=O.NC=O; ΔE = +16.7 kcal/mol, Ea = 29.1 kcal/mol

Start: CP1CC1C#N.SCC1=NS1
1. CP1CC1C(=N)N1S/C1=C\S; ΔE = -2.9 kcal/mol, Ea = 32.8 kcal/mol
2. CP1CC1C(=N)SCC1=NS1; ΔE = -10.7 kcal/mol, Ea = 39.8 kcal/mol